Calculated reaction path (gas phase, electronic energies; ±3 kJ/mol)

O=C1ONC(CO)O1 → O=C1OCC(NO)O1

Start (Å)
O 1.3 0.3 2.6
C 0.9 -0.0 1.5
O 0.2 -1.1 1.3
N 0.1 -1.3 -0.2
C 0.4 0.0 -0.7
C -0.9 0.8 -0.9
O -1.7 0.8 0.3
O 1.2 0.6 0.3
H 0.9 -1.9 -0.4
H 0.9 -0.0 -1.6
H -1.5 0.3 -1.7
H -0.7 1.8 -1.1
H -2.0 -0.1 0.5

Saddle point (Å), 213 kJ/mol above the start
O 0.6 0.7 2.4
C 0.4 0.5 1.3
O -0.2 -1.3 1.0
N 0.2 -1.4 -0.4
C 0.4 -0.0 -0.8
C -0.9 0.7 -0.8
O -1.2 0.7 0.6
O 1.2 0.6 0.2
H 1.1 -1.9 -0.4
H 1.0 0.0 -1.7
H -1.7 0.2 -1.3
H -0.8 1.8 -1.1
H -1.1 -0.4 0.8

Product (Å), -16 kJ/mol from the start
O 0.7 1.5 2.4
C 0.4 1.2 1.3
O -0.4 -1.7 0.6
N 0.2 -1.4 -0.6
C 0.4 0.0 -0.7
C -0.9 0.8 -0.6
O -0.8 1.4 0.7
O 1.2 0.5 0.5
H 1.1 -1.9 -0.6
H 1.0 0.2 -1.6
H -1.7 0.2 -0.7
H -0.9 1.6 -1.3
H -1.2 -2.2 0.3

Bond lengths, start to saddle to product (Å; atoms in order): C2–O3 1.37, 1.87, 3.06; O7–H13 0.96, 1.19, 3.63; C2–O7 3.03, 1.79, 1.35; O3–H13 2.56, 1.25, 0.96


C=N/C(C)=C(/CC)CCO → CCC1(CCO)CN=C1C (ring closure (ring of 4))

Start (Å)
C 1.2 -2.6 -0.4
N 0.2 -2.1 -1.0
C 0.3 -0.7 -1.1
C 0.6 -0.2 -2.5
C -0.0 0.1 -0.1
C -0.1 1.6 -0.2
C 1.2 2.3 0.2
C -0.4 -0.4 1.3
C -1.9 -0.7 1.4
O -2.3 -1.2 2.6
H 2.1 -2.1 0.0
H 1.2 -3.7 -0.3
H 1.6 -0.5 -2.8
H -0.1 -0.7 -3.2
H 0.5 0.9 -2.6
H -0.4 1.9 -1.2
H -0.9 2.0 0.5
H 1.5 2.1 1.2
H 2.0 2.1 -0.5
H 1.1 3.4 0.2
H 0.1 -1.3 1.6
H -0.2 0.4 2.1
H -2.1 -1.5 0.7
H -2.5 0.2 1.0
H -2.2 -0.5 3.3

Saddle point (Å), 167 kJ/mol above the start
C 1.6 -1.8 -0.2
N 0.7 -2.0 -1.2
C 0.1 -0.8 -1.3
C -0.5 -0.3 -2.6
C 0.3 -0.1 -0.1
C 0.4 1.4 -0.0
C 1.7 1.8 0.6
C -0.5 -0.7 1.2
C -2.0 -0.4 1.0
O -2.7 -0.7 2.2
H 2.4 -1.1 -0.4
H 1.8 -2.6 0.5
H 0.3 0.1 -3.2
H -0.9 -1.2 -3.1
H -1.2 0.5 -2.4
H 0.4 1.8 -1.1
H -0.4 1.9 0.5
H 1.8 1.4 1.7
H 2.6 1.4 0.1
H 1.8 2.9 0.7
H -0.4 -1.7 1.3
H -0.1 -0.2 2.1
H -2.4 -1.0 0.2
H -2.2 0.7 0.8
H -2.4 -0.2 2.9

Product (Å), -6 kJ/mol from the start
C 1.6 -1.3 -0.4
N 0.9 -1.9 -1.6
C -0.0 -1.1 -1.4
C -1.3 -0.9 -2.3
C 0.5 -0.4 -0.2
C 0.8 1.1 -0.4
C 1.6 1.7 0.7
C -0.4 -0.6 1.1
C -1.6 0.2 1.2
O -2.4 -0.2 2.3
H 2.6 -0.9 -0.6
H 1.8 -2.1 0.4
H -1.4 0.1 -2.6
H -1.2 -1.6 -3.1
H -2.1 -1.3 -1.7
H 1.4 1.2 -1.3
H -0.1 1.7 -0.6
H 1.0 1.8 1.6
H 2.5 1.1 1.0
H 1.9 2.7 0.5
H -0.6 -1.7 1.1
H 0.3 -0.4 2.0
H -2.2 0.1 0.3
H -1.4 1.3 1.2
H -1.9 -0.0 3.1

Changing bonds at start, saddle and product (Å; atoms numbered as listed): C1–C5 3.08, 2.18, 1.55